Computed activation energies (gas phase, no zero-point energy; relative to separate molecules; closed-shell steps only; machine-learned potential)

Reactant: CCC(C)N(C)Cl
Product: C=NC(C)CC.Cl
Barrier: 216 ± 9 kJ/mol

Reactant: CCC(C)N(C)Cl
Product: CC/C(C)=[NH+]/C.[Cl-]
Barrier: 226 ± 9 kJ/mol

Reactant: CCC(C)N(C)Cl
Product: CC/C(C)=[NH+]\C.[Cl-]
Barrier: 228 ± 9 kJ/mol

Reactant: CCC(C)N(C)Cl
Product: CCC(Cl)N(C)C
Barrier: 269 ± 2 kJ/mol

Reactant: CCC(C)N(C)Cl
Product: CCC(C)NCCl
Barrier: 282 ± 2 kJ/mol

---

Reactant: COC1=CN1O.OC1(F)CPC1
Product: COC1=CN1O.CPCC(=O)F
Barrier: 157 ± 4 kJ/mol

---

Reactant: C=CC(C)(O)C1(C)CC1
Product: C=CC(C)(CC)C(C)=O
Barrier: 291 ± 2 kJ/mol

Reactant: C=CC(C)(O)C1(C)CC1
Product: CC(C)C(=O)C1(C)CC1
Barrier: 309 ± 2 kJ/mol

Reactant: C=CC(C)(O)C1(C)CC1
Product: C[C@@]12CC[C@@H](C1)[C@]2(C)O
Barrier: 335 ± 9 kJ/mol

Reactant: C=CC(C)(O)C1(C)CC1
Product: C=C.CC(=O)C1(C)CC1
Barrier: 346 ± 2 kJ/mol

Reactant: C=CC(C)(O)C1(C)CC1
Product: C.C=CC(=O)C1(C)CC1
Barrier: 357 ± 2 kJ/mol

Reactant: C=CC(C)(O)C1(C)CC1
Product: CC1(O)CCCC12CC2
Barrier: 437 ± 2 kJ/mol